Calculated reactions (gas phase, no zero-point energy; products apart; from a machine-learned potential)

reactant: CCP1C[N:1]2[O:2][CH2:3][CH:4]12
product: CCP1C[N:1]=[CH:4]1.[O:2]=[CH2:3]
bonds: broken N1–O2, C3–C4
reaction energy: -104 ± 2 kJ/mol
barrier: 142 ± 9 kJ/mol

reactant: CC[P:1]1[CH2:2][N:3]2OC[CH:4]12
product: CC/[P:1]=[CH:4]/CO[N:3]=[CH2:2]
bonds: broken P1–C2, N3–C4
reaction energy: -51 ± 2 kJ/mol
barrier: 150 ± 9 kJ/mol

reactant: CC[P:1]1[CH2:2][N:3]2OC[CH:4]12
product: C1O[N:3]=[CH:4]1.CC[P:1]=[CH2:2]
bonds: broken P1–C4, C2–N3
reaction energy: +65 ± 2 kJ/mol
barrier: 177 ± 9 kJ/mol